Loss of water: 6 computed examples (electronic energies, gas phase; closed-shell steps only; ±0.6 kcal/mol)

(barrier; kcal/mol)
C=CN(O)CPF → C=C/N=C/PF.O: 58
C=CC(=O)C(N)(O)CO → C=CC(=O)/C(N)=C/O.O: 60
O=C(O)C(Cl)CO → O.O=C1OCC1Cl: 62
CC#CC(Cl)CCCO → C=CCC(Cl)C#CC.O: 71
C#CC(O)C(C)C → C#CC=C(C)C.O: 72
CC(C)C(Cl)CCC(=O)O → CC(C)C(Cl)CC=C=O.O: 79